Computed reactions, easiest found (gas phase, no zero-point energy; reactants and products apart)

reactant: NSC#COCCO
product: C=CO.NSC=C=O
barrier: 32.5 ± 0.6 kcal/mol
reaction energy: -19.3 ± 0.6 kcal/mol

reactant: NSC#COCCO
product: NSC=C1OCCO1
barrier: 49.5 ± 0.6 kcal/mol
reaction energy: -38.3 ± 0.6 kcal/mol

reactant: NSC#COCCO
product: NSC1[C]OCCO1
barrier: 59.5 ± 0.6 kcal/mol
reaction energy: 13.3 ± 0.6 kcal/mol

reactant: NSC#COCCO
product: N=[S+]/[C-]=C/OCCO
barrier: 60.5 ± 0.6 kcal/mol
reaction energy: 9.3 ± 0.6 kcal/mol

reactant: NSC#COCCO
product: C=O.COC#CSN
barrier: 102.3 ± 0.6 kcal/mol
reaction energy: 22.9 ± 0.6 kcal/mol

---

reactant: C=C(C)/C(O)=C(/C)OCC
product: C=C.C=C(C)C(O)C(C)=O
barrier: 45.0 ± 0.4 kcal/mol
reaction energy: 4.6 ± 0.4 kcal/mol

reactant: C=C(C)/C(O)=C(/C)OCC
product: C=C(C)C(O)(CC)C(C)=O
barrier: 71.8 ± 2.0 kcal/mol
reaction energy: -23.5 ± 0.4 kcal/mol

reactant: C=C(C)/C(O)=C(/C)OCC
product: C=C=C(O)C(=C)C.CCO
barrier: 77.2 ± 0.4 kcal/mol
reaction energy: 29.5 ± 0.4 kcal/mol

---

reactant: CCNC(N)O.O=C1CC1(F)F
product: CCNC(N)OC(=O)CC(F)F
barrier: 33.4 ± 0.8 kcal/mol
reaction energy: -72.3 ± 0.8 kcal/mol